Calculated relative energies of isomers, kcal/mol (gas phase, no zero-point energy; best shapes found; from a machine-learned potential)

CC(N)(O)C(=O)C=N < C[C@@]1(N)O[C@H](N)C1=O < CC(N)(O)C(O)=C=N
0.0, 7.3 ± 0.6, 22.8 ± 0.6

C/C=C1\CC(C#N)(CC#N)O1 < CC#CCC(O)(C#N)CC#N < C#C/C(C)=N\C=C(/O)CC#N < C#C/C(C)=N\C=C(\O)CC#N
0.0, 3.0 ± 0.8, 12.6 ± 0.8, 17.7 ± 0.8

C1=CPOC1 < C1OP2CC12 < O=CCC=P
0.0, 12.0 ± 0.3, 17.5 ± 0.3

O=C1CNC(=S)CO1 < O=C1NCC(=S)CO1 < S=C1COC2(CN2)O1 < SC1=COC2(CN2)O1 < OC(=S)COC1=NC1 < OCC(=S)OC1=NC1
0.0, 4.2 ± 0.6, 42.5 ± 0.6, 56.7 ± 0.6, 58.8 ± 0.6, 67.8 ± 0.6